Computed barriers and reaction energies (gas phase, electronic energies; products apart; from a machine-learned potential)

reactant: CN1SC[C@H]1[C@@:1](CF)([OH:2])[Br:3]
product: CN1SCC1[C:1](CF)=[O:2].[BrH:3]
bonds: broken C1-Br3, O2-H4; formed Br3-H4
barrier: 37.1 ± 0.7 kcal/mol
reaction energy: 17.2 ± 0.7 kcal/mol

reactant: CN1SC[C@H]1[C@@:1](O)([Br:2])[CH2:3]F
product: CN1SCC1/[C:1](O)=[CH:3]/F.[BrH:2]
bonds: broken C1-Br2, C3-H4; formed Br2-H4
barrier: 44.0 ± 0.7 kcal/mol
reaction energy: 23.1 ± 0.7 kcal/mol

reactant: O[C@](Br)(CF)[C@@H]1C[S:3][N:2]1[CH3:1]
product: O[C@](Br)(CF)[C@H](C[SH:3])[N:2]=[CH2:1]
bonds: broken C1-H4, N2-S3; formed S3-H4
barrier: 47.7 ± 2.1 kcal/mol
reaction energy: -11.6 ± 0.7 kcal/mol

---

reactant: COc1ccc(C/C(=C/C#[CH:2])[OH:1])cc1
product: COc1ccc(CC(C=C=[CH2:2])=[O:1])cc1
bonds: broken O1-H3; formed C2-H3
barrier: 37.3 ± 0.6 kcal/mol
reaction energy: -5.2 ± 0.6 kcal/mol

reactant: C#C/C=[C:1](\[OH:2])[CH2:3]c1ccc(OC)cc1
product: C#CC=[C:1]=[O:2].COc1ccc([CH3:3])cc1
bonds: broken C1-C3, O2-H4; formed C3-H4
barrier: 94.6 ± 0.6 kcal/mol
reaction energy: 24.7 ± 0.6 kcal/mol